Isomers, calculated energies in kJ/mol (gas phase, electronic energies; best shapes found; machine-learned potential, ±3 kJ/mol)

CC1(N)C=N/C(=C\C=P)CC1 < CC1(N)C=N/C(=C2/CP2)CC1 < N[C@]12CCC(/C=C\P)=N[C@H]1C2 < CC1(N)C=NC(=C=CP)CC1 < CCC(=C=CP)/N=C\C(C)=N < C[C@]1(N)CCC2=N[C@@H]1/C2=C/P
0, 48, 54, 84, 156, 233

---

C[C@H]1CC[C@H]([C@](C)(O)F)C1=O < CC(=C=O)CCCC(C)(O)F < C=CCC[C@@H](C=O)[C@](C)(O)F
0, 102, 116

---

CC(=O)N(C)S < CN(S)CC=O < CN(S)C1CO1 < C[NH+](S)C1[CH-]O1
0, 97, 170, 482

---

COC(=S)Cc1ccccc1 < COC(=S)/C=C1/C=CC=CC1 < COC(=S)/C=C1\C=CC=CC1
0, 108, 121